Calculated reactions, lowest barriers found (gas phase, no zero-point energy; reactants and products apart; closed-shell steps only; machine-learned potential)

reaction, barrier, reaction energy (kJ/mol)
C/N=C/N1CC1OC>>COC1CN=CN1C,149 ± 2,-121 ± 2
C/N=C/N1CC1OC>>COC1CN(C)C=N1,191 ± 2,-123 ± 2
C/N=C/N1CC1OC>>CN(C)/C=N\CC=O,286 ± 2,-79 ± 2
CC1=C(CN)C=CC1C>>CC1=C(C)C(CN)=CC1,125 ± 3,-10 ± 3
CC1=C(CN)C=CC1C>>CC1(C)C=CC=C1CN,192 ± 3,4 ± 3
CC1=C(CN)C=CC1C>>C[C@]12C[C@H]1CC=C2CN,309 ± 3,42 ± 3
CC1=C(CN)C=CC1C>>C[C@H]1C(CN)=C[C@@H]2C[C@H]12,320 ± 3,47 ± 3
CC1=C(CN)C=CC1C>>C[C@H]1C=C[C@@]2(CN2)[C@H]1C,325 ± 3,63 ± 3
C=CC(C)N=S>>C=C/C(C)=[NH+]\[S-],174 ± 9,-83 ± 9
C=CC(C)N=S>>C#C.C/C=N/S,214 ± 9,91 ± 9
C=CC(C)N=S>>C=C/C(C)=N/S,218 ± 9,-89 ± 9
CC1N=C1C#N.ONCOP>>CC1N=C1/C=N/POCNO,264 ± 3,-85 ± 3
C=C(Br)C(=S)COC=N>>BrC1=C2COC(NC1)S2,199 ± 3,67 ± 3
C=C(Br)C(=S)COC=N>>C=C(S)C(=C)Br.N=C=O,223 ± 3,-33 ± 3
C=C(Br)C(=S)COC=N>>BrC1=C2COC(C1)NS2,231 ± 3,158 ± 3
C=C(Br)C(=S)COC=N>>C/C(Br)=C1/COC(=N)S1,282 ± 3,-100 ± 3
C/C(=C\ON)C(C)N=N>>C/C=C(/C)CON.N#N,67 ± 3,-205 ± 3
C/C(=C\ON)C(C)N=N>>C/C=C(\C)CON.N#N,78 ± 3,-207 ± 3
C/C(=C\ON)C(C)N=N>>CC1=NN[C@H](ON)[C@@H]1C,260 ± 3,-115 ± 3
C/C(=C\ON)C(C)N=N>>C[C@@H]([C@H]1NO1)[C@H](C)N=N,343 ± 3,18 ± 3
CC=C=C(O)F.OC1=NCC1=S>>C[C@H](/C=C(/O)F)[C@]1(O)N=CC1=S,150 ± 4,-156 ± 4
FC1CCCC=CO1>>O=CCCC/C=C/F,239 ± 2,33 ± 2
FC1CCCC=CO1>>O=CCCC/C=C\F,242 ± 2,32 ± 2
FC1CCCC=CO1>>C1=COC=CCC1.F,249 ± 2,73 ± 2
FC1CCCC=CO1>>O=C[C@H]1CCC[C@H]1F,311 ± 9,-43 ± 2
FC1CCCC=CO1>>C=CCCCC(=O)F,366 ± 2,-54 ± 2
CCN(/N=C/NO)SC>>CCN(N/C=N/O)SC,204 ± 3,-9 ± 3
CCN(/N=C/NO)SC>>C=S.CCN/N=C/NO,227 ± 3,84 ± 3
CCN(/N=C/NO)SC>>C=C.CS/N=N/CNO,259 ± 3,104 ± 3
CCN(/N=C/NO)SC>>CC/N=N\C=N/O.CS,278 ± 3,60 ± 3
CCN(/N=C/NO)SC>>C=C.CSN/N=C/NO,328 ± 3,94 ± 3
CC(=N)C(C)C#CC=N>>C=C=N.CC=C=CC=N,302 ± 3,125 ± 3
CC(=N)C(C)C#CC=N>>CC(=N)C1CC1=C=CN,365 ± 3,78 ± 3
CC(=N)C(C)C#CC=N>>C#CC(C)C(C)=N.C#N,385 ± 3,45 ± 3
CC(=N)C(C)C#CC=N>>C#CC=N.C=CC(C)=N,448 ± 3,111 ± 3
BC[C@H](C)[C@@H](N)CCCl>>CC(C=[NH2+])C[BH2-]CCCl,189 ± 3,92 ± 3
BC[C@H](C)[C@@H](N)CCCl>>C[C@H]1[BH2-]C[NH2+][C@H]1CCCl,215 ± 3,25 ± 3
BC[C@H](C)[C@@H](N)CCCl>>BCC(C)/C=C/CCl.N,279 ± 3,62 ± 3
BC[C@H](C)[C@@H](N)CCCl>>BC/C(C)=C\CCCl.N,320 ± 3,44 ± 3
BC[C@H](C)[C@@H](N)CCCl>>BCC(C)(N)CCCCl,471 ± 3,-6 ± 3
COCB1CCCO1>>COB1CCCOC1,247 ± 2,3 ± 2
COCB1CCCO1>>CCCO/B=C\OC,319 ± 2,224 ± 2
COCB1CCCO1>>C=CCB(O)COC,336 ± 2,17 ± 2
COCB1CCCO1>>C=COB(C)COC,361 ± 9,63 ± 2
COCB1CCCO1>>CCCB1COCO1,366 ± 9,-27 ± 2